[1,3] hydrogen shift: 8 computed examples (electronic energies, gas phase; closed-shell steps only; from a machine-learned potential, ±3 kJ/mol)

(reaction energy; kJ/mol)
- CCN=C=C=CN → CCN=C=CC=N: -58
- CCC/C(N)=C\C(N)=O → CCC/C(N)=C\C(=N)O: +56
- C#C[C@H](C(=S)CF)[C@](C)(N)Br → C#C[C@H](/C(S)=C\F)[C@](C)(N)Br: +2
- CC(=S)C#CC(C)(C)F → C=C(S)C#CC(C)(C)F: +20
- COC(OC)/C(C)=C/NO → COC(OC)C(C)/C=N/O: -50
- CNC(=C=S)C#CN(C)N → CNC(=C=CN(C)[NH-])C#[S+]: +57
- CCC(=O)CCC#N → C/C=C(/O)CCC#N: +50
- CCC/C(Br)=N/CO → CC/C=C(\Br)NCO: +37